Isomers by computed energy, kJ/mol (gas phase, no zero-point energy; best shapes found; ±2 kJ/mol)

| isomer | energy |
|---|---|
| Fc1cccs1 | 0 |
| C=C=CC(F)=S | 143 |
| C#CCC(F)=S | 167 |
| FC=C=CC=S | 194 |
| FC1=CC[C]S1 | 239 |

| isomer | energy |
|---|---|
| C=CC(=C)[Si](C)(F)C(C)C | 0 |
| C#CC[Si](C)(F)C(C)(C)C | 49 |
| C=C=CC[Si](C)(F)C(C)C | 54 |
| C=C1C[C@H]1[Si@@](C)(F)C(C)C | 70 |
| C=C(C)[C@H]1C[Si@]1(F)C(C)C | 98 |